Loss of carbon dioxide, calculated (gas phase, no zero-point energy; products apart, ions in contact; closed-shell steps only; ±0.02 eV)

(barrier, reaction energy; eV)
CC(C)C(=[NH2+])CC(=O)O | C=C([NH3+])C(C)C.O=C=O | 2.22 | 0.32
NCCC(=[NH2+])C(=O)O | NCCC=[NH2+].O=C=O | 2.43 | -0.24
[NH2+]=CCC(=O)O | CC=[NH2+].O=C=O | 2.61 | -0.39
[NH2+]=C(CCl)CC(=O)O | CC(=[NH2+])CCl.O=C=O | 2.81 | -0.43
CC(=[NH2+])CC(=O)O | CC(C)=[NH2+].O=C=O | 2.84 | -0.38
C[SiH2]/C=C/C(C)(CO)C(=O)O | C[SiH2]C/C=C(/C)CO.O=C=O | 2.86 | -0.26
[NH2+]=C(C[SiH3])CC(=O)O | CC(=[NH2+])C[SiH3].O=C=O | 2.93 | -0.38
CC(=[NH2+])C(=O)O | CC=[NH2+].O=C=O | 2.98 | -0.58
C[SiH2]/C=C/C(C)(CO)C(=O)O | C[SiH2]/C=C/C(C)CO.O=C=O | 3.31 | -0.19
C/C(=C/Cl)OC=O | C/C=C/Cl.O=C=O | 3.44 | -0.86
[NH2+]=CCCC(=O)O | CCC=[NH2+].O=C=O | 3.68 | -0.30
C=CCC(=[NH2+])CCC(=O)O | C=CCC(=[NH2+])CC.O=C=O | 3.91 | -0.10